Calculated barriers (gas phase, electronic energies; ±0.6 kcal/mol)

# CN(CC=N)C(N)=C=O
- C=CNC(=O)/C(N)=N\C: activation energy 24 kcal/mol  ([3,3] sigmatropic shift)